Isomers, calculated energies in kcal/mol (gas phase, no zero-point energy; best shapes found; from a machine-learned potential, ±0.5 kcal/mol)

isomer,energy
C/N=C1\SCC=C1O,0.0
C/N=C1/SCCC1=O,6.1
C=NC1=C(O)CCS1,11.3
C=NC(=S)/C(O)=C\C,24.0
C=N[C@]12SC[C@H]1[C@H]2O,44.1

---

isomer,energy
CC1(Cl)N=NCO1,0.0
[CH2-]/[NH+]=N\CC(=O)Cl,21.5
[CH2-]/[NH+]=N/CC(=O)Cl,24.7
ClC12CN1NCO2,35.1
ClC12[CH-]N1[NH2+]CO2,92.4